[3+2] cycloaddition, calculated reaction energy and barrier (gas phase, no zero-point energy; relative to separate molecules; closed-shell steps only; from a machine-learned potential, ±1 kcal/mol)

(reaction energy, barrier; kcal/mol)
COP(=O)(OC)OCc1ccco1.O=[O+][O-]>>COP1(OC)(OCc2ccco2)OOOO1  29.7  42.7
C=[O+][O-].COP(=O)(OC)OC>>COP1(OC)(OC)OCOO1  -31.9  -1.8
COP(=O)(OC)OCS(C)(=O)=O.[N-]=[N+]=N>>COP1(OC)(OCS(C)(=O)=O)N=NNO1  50.9  68.1
COP(=O)(OC)OCS(C)(=O)=O.[N-]=[N+]=N>>COP1(OC)(OCS(C)(=O)=O)NN=NO1  29.4  41.6
C=[N+]=[N-].COP(=O)(OC)OCC(N)=O>>COP(=O)(OC)OCC1(N)N=NCO1  -9.2  29.6
C=[N+]=[N-].COP(=O)(OC)OC>>COP1(OC)(OC)CN=NO1  33.8  44.0